Calculated reactions, lowest barriers found (gas phase, electronic energies; relative to the pair in contact; products in contact; ±0.03 eV)

Reactions of F.[O-]/C(F)=C/CO
* F.O=C([O-])CCF, reaction energy -1.19 eV, activation energy 1.78 eV


Reactions of C=[N+]([O-])[O-].CC(Cl)CN
* C=[N+]([O-])OC(C)CN.[Cl-], reaction energy -0.19 eV, activation energy 0.86 eV
* CC(CN)C[N+](=O)[O-].[Cl-], reaction energy -1.38 eV, activation energy 1.05 eV
* C/C=C/N.C=[N+]([O-])O.[Cl-], reaction energy -0.01 eV, activation energy 1.34 eV